O=C(CCF)OO with 5 partners: lowest computed barriers found (gas phase, electronic energies; reactants and products apart; closed-shell steps only; machine-learned potential, ±3 kJ/mol)

- hydroxyborane → OBOC(CCF)OO (barrier 71 kJ/mol, reaction energy -159 kJ/mol)
- 1-methoxybutadiene → C=C[C@@H]1O[C@H]1OC.O=C(O)CCF (barrier 75 kJ/mol, reaction energy -199 kJ/mol)
- boron trifluoride → F.O=C(CCF)OOB(F)F (barrier 102 kJ/mol, reaction energy 50 kJ/mol)
- silane → O=C(CCF)OO[SiH3].[H][H] (barrier 169 kJ/mol, reaction energy -41 kJ/mol)
- water → OOC(O)(O)CCF (barrier 178 kJ/mol, reaction energy -5 kJ/mol)